Computed reactions and their energies (gas phase, no zero-point energy; reactants and products apart; from a machine-learned potential)

product, reaction energy (kcal/mol)

Reactions of NCC(S)/C(O)=C\Cl
NC[C@H]1S[C@@]1(O)CCl	-3.7 ± 0.6
C=N.O/C(=C/S)CCl	+21.8 ± 0.6
NCC(S)C(=O)CCl	-11.9 ± 0.6
CN.O/C(C=S)=C/Cl	+18.2 ± 0.6
O[C@]1(CCl)NC[C@H]1S	+3.2 ± 0.6
C=N.O/C(=C/[SH2+])[CH-]Cl	+81.0 ± 0.6
NCC(S)/C(Cl)=C\O	-0.5 ± 0.6
C=N.O/C(=C/Cl)CS	+22.5 ± 0.6

---

Reactions of CCCC(F)[SiH2]P
CCCC(P)[SiH2]F	-44.5 ± 0.5
CCCC[SiH](F)P	-55.6 ± 0.5
CCC/C=[SiH]/P.F	+27.1 ± 0.5

---

Reactions of NC1(O)CNN1
NNCC(N)=O	-28.5 ± 0.4
N.O=C1CNN1	-1.3 ± 0.4
N=C(O)CNN	-14.9 ± 0.4
N=C1CNN1.O	+10.2 ± 0.4
CNNC(N)=O	-34.2 ± 0.4

---

Reactions of C=NC(=O)C(N)(NS)OC
CN=C=O.COC(=N)NS	-11.5 ± 0.7
C=NC(=O)C(=N)NS.CO	+9.6 ± 0.7
C#N.COC(N)(C=O)NS	+12.1 ± 0.7

---

Reactions of CCOCN=O.NC(N)=C=C=O
CCO/C=N/OC(=C=O)C(N)N	-16.8 ± 0.8

---

Reactions of NNC(S)(Cl)Br
Br.NNC(=S)Cl	-2.4 ± 0.5
Cl.N/N=C(\S)Br	+4.6 ± 0.4
Cl.NNC(=S)Br	-4.0 ± 0.4

---

Reactions of C[C@H](CO)[C@](N)(F)Cl
CC(CO)C(=N)F.Cl	+12.2 ± 0.6
CC(CO)C(=N)Cl.F	+8.2 ± 0.6
C/C(CO)=C(\N)Cl.F	+17.9 ± 0.6

---

Reactions of C1=C2CC1NO2
O=C1C[C@H]2N[C@@H]12	-125.2 ± 2.1